Easiest reactions found, calculated (electronic energies, gas phase; reactants and products apart; closed-shell steps only; ±3 kJ/mol)

C=CCC(N)(O)C(=C)CCC
→ C=CCC(=O)C(=C)CCC.N: energy change 18 kJ/mol, barrier 170 kJ/mol
→ C=CCC(=N)C(=C)CCC.O: energy change 32 kJ/mol, barrier 237 kJ/mol

C#CC(=N)F.CCOC(C)F
→ C[C@@H](C=C=C(N)F)O[C@H](C)F: energy change -72 kJ/mol, barrier 267 kJ/mol
→ CCOC(C)(F)C=C=C(N)F: energy change -67 kJ/mol, barrier 298 kJ/mol
→ CC(F)OCCC=C=C(N)F: energy change -63 kJ/mol, barrier 340 kJ/mol